[4+2] cycloaddition, calculated reaction energy and barrier (gas phase, no zero-point energy; relative to separate molecules; from a machine-learned potential)

reaction energy, barrier in kJ/mol
C=C1C=CC1=O.S=C1C=N1 → O=C1C2=C[C@@H]1S[C@@]1(C=N1)C2: -3 ± 3, 114 ± 3
C#CC1(N)CO1.Cc1nccn1C → CN1[C@@H]2C=N[C@@]1(C)C([C@@]1(N)CO1)=C2: -41 ± 4, 105 ± 4
C=CC(=N)CS.CC(Cl)=C=C=O → CC1(Cl)CC=C(CS)NC1=C=O: -194 ± 4, 87 ± 4
C=C(N)C#CCl.COC(=N)C=O → COC(=N)C1OCC(N)=C=C1Cl: -59 ± 4, 116 ± 4
C=C/N=N/C.CC1C=C(Cl)N1 → C[C@@H]1N[C@@]2(Cl)[C@@H]1CC=NN2C: -213 ± 3, 93 ± 3
C1=C[C@H]2C[C@@H]1O2.C=CC(O)=C=O → O=C1C(O)=CC[C@@H]2[C@H]1[C@H]1C[C@@H]2O1: -337 ± 2, 55 ± 2
COC(=O)CS.S=NC#CS → COC1(CS)OSN=C=C1S: +17 ± 9, 99 ± 9
Cc1cnco1.NC1=CPCC1 → C[C@@]12C=N[C@@H](O1)[C@@H]1PCC[C@@]12N: -28 ± 4, 113 ± 4
C=C1C=CC1=O.S=C1C=N1 → O=C1C2=C[C@@H]1[C@]1(C=N1)SC2: -3 ± 3, 127 ± 3
C1=CP2CN2C1.CSC(=O)C=S → CSC1=CS[C@@H]2CN3CP3[C@@H]2O1: -73 ± 4, 70 ± 4
C=C(N)C=C=N.C=C=CC(N)O → C=C1C(=N)C=C(N)C[C@@H]1[C@H](N)O: -296 ± 4, 93 ± 4
C=C(P)C1=CC1.CC1=C(O)N(C)N1F → CN1N(F)[C@@]2(C)CC(P)=C3C[C@@H]3[C@@]12O: -243 ± 4, 100 ± 4